Partners for CCC1=CC(=O)OC1=O: lowest computed barriers found (electronic energies, gas phase; relative to separate molecules; machine-learned potential)

| partner | products | barrier (kJ/mol) | reaction energy (kJ/mol) |
|---|---|---|---|
| hydrogen bromide | CCC1=CC(O)(Br)OC1=O | 82 ± 3 | 1 ± 3 |
| aniline | CC[C@]12C(=O)OC(=O)[C@H]1[C@@H]1C=C[C@@]2(N)C=C1 | 101 ± 5 | 18 ± 5 |
| methylamine | CCC1=CC(=O)OC1(O)NC | 124 ± 3 | -28 ± 3 |
| ethanol | CCOC(=O)/C=C(/CC)C(=O)O | 135 ± 2 | -48 ± 2 |
| formic acid | CCC1(OC=O)CC(=O)OC1=O | 145 ± 2 | -40 ± 2 |